[1,3] hydrogen shift, calculated (gas phase, no zero-point energy; closed-shell steps only; machine-learned potential)

(barrier, reaction energy; kcal/mol)
CSNC(=O)NC(=O)O>>CSN/C(O)=N\C(=O)O  43.0 ± 0.6  14.0 ± 0.6
NCNC(=O)NC(F)F>>NC[NH2+]/C([O-])=N/C(F)F  48.1 ± 0.6  27.1 ± 0.6
CS(=O)C[SiH3]>>C[S+](O)[CH-][SiH3]  46.0 ± 0.3  21.3 ± 0.4
CC(C=O)C1(C)CC1>>C/C(=C/O)C1(C)CC1  73.7 ± 0.3  5.9 ± 0.3
CNC(=O)N[Si](C)(C)C>>C/N=C(\[O-])[NH2+][Si](C)(C)C  52.1 ± 0.6  36.0 ± 0.6
NC(=O)NCF>>N/C(O)=N\CF  46.0 ± 0.4  14.2 ± 0.4
NC(=O)NC(F)F>>N=C(O)NC(F)F  48.1 ± 0.5  16.2 ± 0.5
CC(=O)ONC(N)=O>>CC(=O)O/N=C(\N)O  44.1 ± 0.6  9.1 ± 0.6
NC1N=C1CC=S>>NC1N=C1/C=C\S  54.5 ± 0.5  -7.3 ± 0.5
CSNC(=O)NCCl>>CSN/C(O)=N\CCl  45.1 ± 0.6  13.9 ± 0.6
O=CNC(=O)NF>>O=C(/N=C/O)NF  47.4 ± 0.5  10.9 ± 0.5
CONC(=O)NC(F)F>>CON/C(O)=N\C(F)F  51.3 ± 0.7  17.2 ± 0.6
N#Cc1ccc(NC(N)=O)cc1>>N#Cc1ccc(/N=C(/[NH3+])[O-])cc1  46.4 ± 0.8  29.3 ± 0.8
CS(=O)CS(C)=O>>[CH2-][S+](O)CS(C)=O  52.4 ± 0.5  27.5 ± 0.5
CCNC(=O)NBr>>CC[NH2+]/C([O-])=N/Br  44.5 ± 0.5  24.0 ± 0.5